Reactions found by calculation (electronic energies, gas phase; products apart; closed-shell steps only; ±0.6 kcal/mol)

NSC(=S)C(N=[CH2:1])=[NH:2] → NS/C([S-])=C(/[N+]#[CH:1])[NH2:2] ([1,4] hydrogen shift): broken C1–H3; formed N2–H3; barrier 69.4 kcal/mol, energy change 28.9 kcal/mol

N=[C:3](C(=S)SN)[N:2]=[CH2:1] → N=[CH:3]C(=S)SN.[CH:1]#[N:2] (loss of hydrogen cyanide): broken C1–H4, N2–C3; formed C3–H4; barrier 93.3 kcal/mol, energy change 8.8 kcal/mol